Lowest calculated barriers found (gas phase, electronic energies; reactants and products apart; ±0.8 kcal/mol)

product, reaction energy, barrier (kcal/mol)

**C=N[Si](C)(C)Cl.[C-]#[N+]C(=O)Cl**
C=NC(=O)Cl.[C-]#[N+][Si](C)(C)Cl	-20.2	23.6
C[Si](C)(Cl)/N=C\C=N\C(=O)Cl	-36.7	45.8
C[Si](C)(Cl)NC=C=NC(=O)Cl	-24.6	47.7
C=N[Si](C)(Cl)O/C(Cl)=N\[C]C	-3.4	66.2
C=N[Si](C)(Cl)C[C]/N=C(\O)Cl	12.5	71.9

**CC(C)(CN)C(=S)COCO**
CC(C)(CN)C1(S)COCO1	-8.2	30.6
C=C(S)C(C)(C)CN.O=CO	-11.0	42.5
CC1(C)CNSC1COCO	-7.4	63.9
C=O.C=O.CC(C)(C=S)CN	35.9	76.9
CC(C)CN.S=C1COCO1	3.9	84.7

**CCC(C)/N=C/N**
CCC(C)NC=N	0.6	49.0
C/C=N\CN.C=C	40.1	69.7

**C=CC=C.FC1=CCC1**
F[C@]12CC=CC[C@H]1CC2	-49.8	22.5
C=C[C@H](C)[C@H]1CC=C1F	-22.4	35.8
C=C[C@H](C)[C@@H]1CC=C1F	-22.3	37.4
C=C[C@H](C)[C@]1(F)C=CC1	-23.6	40.6